Loss of water, calculated (gas phase, no zero-point energy; products apart; closed-shell steps only; machine-learned potential, ±0.7 kcal/mol)

(reaction energy, barrier; kcal/mol)
CN/N=C(/C)CO → C=C(C)/N=N/C.O: 8.6, 45.0
COC(O)(S)CCCCBr → CO/C(S)=C/CCCBr.O: 18.3, 69.9
O[C@@H]1O[C@@H]([SiH3])CC[C@H]1Cl → O.[SiH3]C1CCC(Cl)=CO1: 18.3, 73.4
CCC(NC)C(CO)CO → C=C(CO)C(CC)NC.O: 14.6, 77.2
CC[C@@](C)(N)C[C@H](O)CF → CCC(C)(N)C/C=C\F.O: 14.3, 77.8
CC/C(C)=C(\O)C(C)C#CN → CCC(C)=C=C(C)C#CN.O: 24.5, 82.1